Calculated reaction energies (gas phase, no zero-point energy; products apart; closed-shell steps only; machine-learned potential, ±0.6 kcal/mol)

[O-][N+]([CH2:3][S:2][CH3:1])=[O:4]>>[CH2:1]=[S:2].[O-][N+](=[CH2:3])[OH:4]
broken C1–H5, S2–C3; formed O4–H5
energy change 39 kcal/mol

CS[CH2:1][N+:2]([O-])=[O:3]>>CS[CH2:1][O:3][N:2]=O
broken C1–N2; formed C1–O3
energy change 1 kcal/mol

CS[CH2:1][N+]([O-])=[O:2]>>CS/[CH:1]=[N+](\[O-])[OH:2]
broken C1–H3; formed O2–H3
energy change 12 kcal/mol

O=[N+:4]([CH2:1][S:2][CH3:3])[O-:5]>>O=[N:4][O:5][CH3:3].[CH2:1]=[S:2]
broken C1–N4, S2–C3; formed C3–O5
energy change 28 kcal/mol

FC(F)(F)c1ccc(C2=C[CH:1]2Br)[cH:2]c1>>FC(F)(F)C1=C[CH2:2]/C(=C2C=[C:1]/2Br)C=C1
broken C1–H3; formed C2–H3
energy change 43 kcal/mol

CC([CH2:1]SCc1ccc(F)cc1)=[O:2]>>C/C(=[CH:1]\SCc1ccc(F)cc1)[OH:2]
broken C1–H3; formed O2–H3
energy change 11 kcal/mol

CC(O)(O)C(/N=[CH:2]/Br)=[CH2:1]>>CC(O)(O)C1=N[CH:2](Br)[CH2:1]1
formed C1–C2
energy change 3 kcal/mol

C=C(/N=C/Br)[C:1](C)([OH:2])[OH:3]>>C=C(/N=C/Br)[C:1](C)=[O:2].[OH2:3]
broken C1–O3, O2–H4; formed O3–H4
energy change 8 kcal/mol

C[C:3](O)([C:2](/N=C/Br)=[CH2:1])[OH:4]>>Br[CH-][N+]#[C:2][CH3:1].C[C:3](O)=[O:4]
broken C2–C3, O4–H5; formed C1–H5
energy change 29 kcal/mol

CC(O)([C:2](/N=C/Br)=[CH2:1])[OH:3]>>C[C@@]1(O)[C@:2](/N=C/Br)([CH3:1])[O:3]1
broken O3–H4; formed C1–H4, C2–O3
energy change 7 kcal/mol

C=C(/N=C/Br)[C:1](O)([CH3:2])[OH:3]>>C=C(/N=C/Br)[C:1](O)=[CH2:2].[OH2:3]
broken C1–O3, C2–H4; formed O3–H4
energy change 17 kcal/mol

C=[C:1](/N=[CH:2]/Br)[C:3](O)(O)[CH3:4]>>C=[C:1]=N[CH2:2]Br.O[C:3](O)=[CH2:4]
broken C1–C3, C4–H5; formed C2–H5
energy change 35 kcal/mol

N=[C:3](C#[C:4]F)[P:2](O)C=[CH2:1]>>N=[C:3]=C=[C:4](F)[CH2:1]/C=[P:2]/O
broken P2–C3; formed C1–C4
energy change -12 kcal/mol

C=[CH:1][P:2](O)[C:3](=N)C#[C:4]F>>C=[C:1]=[P:2]O.N=[C:3]=C=[CH:4]F
broken C1–H5, P2–C3; formed C4–H5
energy change 27 kcal/mol

C[C:2]#CC1=[CH:1]C1[c:3]1cccc[cH:4]1>>C[C:2]1=C=C2[C@@H]3[C@H:1]2[C@@:3]32C=CC=C[C@H:4]12
formed C1–C3, C2–C4
energy change 65 kcal/mol

O[CH2:1][S:2][CH:3](F)C(F)=[S:4]>>F/C(=[CH:3]/F)[SH:4].O[CH:1]=[S:2]
broken C1–H5, S2–C3; formed S4–H5
energy change 19 kcal/mol

FC(SC[OH:1])[C:2](=S)[F:3]>>FC1SC[O:1][C:2]1=S.[FH:3]
broken O1–H4, C2–F3; formed O1–C2, F3–H4
energy change -4 kcal/mol

FC(=S)C(F)[S:3][CH2:2][OH:1]>>FC(=S)C(F)[SH:3].[O:1]=[CH2:2]
broken O1–H4, C2–S3; formed S3–H4
energy change 20 kcal/mol

OCS[CH:1](F)C(F)=[S:2]>>OCS/[C:1](F)=C(/F)[SH:2]
broken C1–H3; formed S2–H3
energy change 10 kcal/mol

FCSC[CH:1]1[CH2:2][O:3]1>>FCSC[C:1]([CH3:2])=[O:3]
broken C1–H4, C2–O3; formed C2–H4
energy change -28 kcal/mol

FCS[CH2:1][CH:2]1C[O:3]1>>FCS/[CH:1]=[CH:2]/C[OH:3]
broken C1–H4, C2–O3; formed O3–H4
energy change -10 kcal/mol

FCSC[CH:1]1[CH2:2][O:3]1>>FCSC[CH2:1][CH:2]=[O:3]
broken C1–O3, C2–H4; formed C1–H4
energy change -21 kcal/mol

FC[S:1][CH2:2][CH:3]1C[O:4]1>>FC[S:1][CH:3]1C[O:4][CH2:2]1
broken S1–C2, C3–O4; formed S1–C3, C2–O4
energy change 2 kcal/mol

C1OC1[CH2:3][S:2][CH2:1][F:4]>>C1OC1[CH2:3][F:4].[CH2:1]=[S:2]
broken C1–F4, S2–C3; formed C3–F4
energy change 27 kcal/mol